[2,3] sigmatropic shift, calculated (gas phase, electronic energies; from a machine-learned potential, ±0.8 kcal/mol)

reaction energy, barrier in kcal/mol
C=COC(/C=C/C=O)S(C)=O>>C=CO/C=C/C(C=O)OSC  +5.8  20.7
C=COC(C=C)[N+](=O)[O-]>>C=CO/C=C/CON=O  +1.1  34.8
C=COC(/C=C\CCl)[N+](=O)[O-]>>C=CO/C=C/C(CCl)ON=O  -0.8  34.9
C=COC(/C=C/CCl)[N+](=O)[O-]>>C=CO/C=C\C(CCl)ON=O  +1.1  35.0
C=COC(/C=C/B(O)O)[N+](=O)[O-]>>C=CO/C=C\C(ON=O)B(O)O  +1.1  37.6
C=COC(/C=C/S(C)(=O)=O)[N+](=O)[O-]>>C=CO/C=C\C(ON=O)S(C)(=O)=O  +0.8  38.5